Calculated reactions (gas phase, no zero-point energy; relative to the pair in contact; products in contact; machine-learned potential)

CC(=O)[O-:2].CP(C)C1=[CH:1]C(=O)C=CC1=O>>CC(=O)[O:2][CH:1]1C(=O)C=CC([O-])=C1P(C)C
formed C1-O2
ΔE +17 ± 5 kJ/mol, barrier 37 ± 4 kJ/mol

CC(=O)[O-:4].O=C1C=C[C:2](=[O:1])C([SH:3])=C1>>CC(=O)[O:4][C:2]1([OH:1])C=CC(=O)C=C1[S-:3]
broken S3-H5; formed O1-H5, C2-O4
ΔE -59 ± 4 kJ/mol, barrier 16 ± 4 kJ/mol

CC(=O)[O-:4].O=C1C=C([SH:3])C(=[O:1])C=[CH:2]1>>CC(=O)[O:4][CH:2]1C=C([OH:1])C([S-:3])=CC1=O
broken S3-H5; formed O1-H5, C2-O4
ΔE -80 ± 4 kJ/mol, barrier 28 ± 4 kJ/mol

CC(=O)[O-:2].O=C1C=CC(=O)[CH:1]=C1S>>CC(=O)[O:2][CH:1]1C(=O)C=CC([O-])=C1S
formed C1-O2
ΔE +17 ± 4 kJ/mol, barrier 40 ± 4 kJ/mol

CS(=O)(C1=CC(=O)C=CC1=O)=[O:1].[O+]#C[CH3:2]>>CS(=O)(C1=CC(=O)C=CC1=O)=[OH+:1].O=C=[CH2:2]
broken C2-H3; formed O1-H3
ΔE +86 ± 4 kJ/mol, barrier 111 ± 4 kJ/mol

Nc1ccc(C2=CC(=[O:1])C=CC2=O)cc1.[NH4+:2]>>[NH2+]=C1C=CC(=C2C=C([OH:1])C=CC2=O)C=C1.[NH3:2]
broken N2-H3; formed O1-H3
ΔE -6 ± 5 kJ/mol, barrier 3 ± 5 kJ/mol

O=C1C=CC(=O)C(c2ccc([NH2:1])cc2)=C1.[NH4+:2]>>O=C1C=CC(=O)C(c2ccc([NH3+:1])cc2)=C1.[NH3:2]
broken N2-H3; formed N1-H3
ΔE +14 ± 5 kJ/mol, barrier 28 ± 5 kJ/mol

NC1=CC(=[O:1])C=CC1=O.[NH4+:2]>>[NH2+]=C1C=C([OH:1])C=CC1=O.[NH3:2]
broken N2-H3; formed O1-H3
ΔE +2 ± 3 kJ/mol, barrier 5 ± 3 kJ/mol

NC1=[CH:1]C(=O)C=CC1=O.[NH4+:2]>>[NH2+]=C1C(=O)C=CC(=O)[CH2:1]1.[NH3:2]
broken N2-H3; formed C1-H3
ΔE +103 ± 3 kJ/mol, barrier 114 ± 3 kJ/mol

O=C1C=CC(=O)[CH:1]=C1CF.[N-]=[N+]=[N-:2]>>[N-]=[N+]=[N:2][CH:1]1C(=O)C=CC([O-])=C1CF
formed C1-N2
ΔE +43 ± 4 kJ/mol, barrier 48 ± 4 kJ/mol

O=C1C=CC(=O)[C:2](CF)=[CH:1]1.[N+](=[N-:3])=[N-:4]>>O=C1C=CC(=O)[C@:2]2(CF)[C@H:1]1[N-:4]N=[N:3]2
formed C1-N4, C2-N3
ΔE +11 ± 4 kJ/mol, barrier 63 ± 4 kJ/mol

O=C1C=CC(=O)[C:2](CF)=[CH:1]1.[N+](=[N-:3])=[N-:4]>>O=C1C=CC(=O)[C@:2]2(CF)[C@H:1]1[N:3]=N[N-:4]2
formed C1-N3, C2-N4
ΔE +11 ± 4 kJ/mol, barrier 63 ± 4 kJ/mol

O=C1C(CF)=CC(=O)[CH:2]=[CH:1]1.[N+](=[N-:3])=[N-:4]>>O=C1C(CF)=CC(=O)[C@H:2]2[C@@H:1]1[N:3]=N[N-:4]2
formed C1-N3, C2-N4
ΔE +19 ± 4 kJ/mol, barrier 71 ± 4 kJ/mol

O=C1C(CF)=CC(=O)[CH:2]=[CH:1]1.[N+](=[N-:3])=[N-:4]>>O=C1C(CF)=CC(=O)[C@@H:2]2[C@H:1]1[N-:4]N=[N:3]2
formed C1-N4, C2-N3
ΔE +19 ± 4 kJ/mol, barrier 80 ± 4 kJ/mol

O=C1C=C[C:2](=[O:1])C(CF)=C1.[N+](=[N-:3])=[N-:4]>>O=C1C=C[C:2]2(C(CF)=C1)[O:1][N-:4]N=[N:3]2
formed O1-N4, C2-N3
ΔE +110 ± 4 kJ/mol, barrier 111 ± 4 kJ/mol

COC(=O)C1=[CH:1]C(=O)C=CC1=O.[N-]=[N+]=[N-:2]>>CO/C([O-])=C1\C(=O)C=CC(=O)[CH:1]1[N:2]=[N+]=[N-]
formed C1-N2
ΔE -30 ± 4 kJ/mol, barrier 2 ± 4 kJ/mol

CO[C:2](=O)[C:1]1=CC(=O)C=CC1=O.[N-]=[N+]=[N-:3]>>CO[C:2](=O)[N:3]=[N+]=[N-].O=C1C=CC([O-])=[C:1]=C1
broken C1-C2; formed C2-N3
ΔE +181 ± 5 kJ/mol, barrier 184 ± 5 kJ/mol

COC(=O)[C:2]1=CC(=O)C=C[C:1]1=O.[N-]=[N+]=[N-:3]>>COC(=O)/[C:2](=C/C([O-])=C\C=[C:1]=O)[N:3]=[N+]=[N-]
broken C1-C2; formed C2-N3
ΔE +152 ± 5 kJ/mol, barrier 208 ± 4 kJ/mol

CC(=O)[CH2:1]C1=CC(=O)C=CC1=O.[N-]=[N+]=[N-:2]>>CC(=O)/[CH:1]=C1\C=C([O-])C=CC1=O.[N-]=[N+]=[NH:2]
broken C1-H3; formed H3-N2
ΔE +29 ± 4 kJ/mol, barrier 67 ± 4 kJ/mol

CC(=O)CC1=CC(=O)[CH:2]=[CH:1]C1=O.[N+](=[N-:3])=[N-:4]>>CC(=O)CC1=CC(=O)[C@H:2]2[C@@H:1](C1=O)[N:3]=N[N-:4]2
formed C1-N3, C2-N4
ΔE +8 ± 4 kJ/mol, barrier 75 ± 4 kJ/mol

CC(=O)CC1=CC(=O)C=[CH:2][C:1]1=O.[N-]=[N+]=[N-:3]>>CC(=O)CC(/C=C([O-])\C=[CH:2]/[N:3]=[N+]=[N-])=[C:1]=O
broken C1-C2; formed C2-N3
ΔE +209 ± 4 kJ/mol, barrier 283 ± 10 kJ/mol

O=C1C=C(c2cccs2)C(=O)[CH:1]=C1.[BH4-:2]>>O=C1C(c2cccs2)=CC([O-])=C[CH2:1]1.[BH3:2]
broken B2-H3; formed C1-H3
ΔE +17 ± 4 kJ/mol, barrier 30 ± 4 kJ/mol

O=C1C=CC(=O)C(c2scc[cH:1]2)=C1.[BH4-:2]>>O=C1C=CC([O-])=C/C1=C1/SC=C[CH2:1]1.[BH3:2]
broken B2-H3; formed C1-H3
ΔE +29 ± 4 kJ/mol, barrier 63 ± 4 kJ/mol

O=C1C=CC(=[O:1])C([c:2]2cccs2)=C1.[BH4-:3]>>[O-]c1ccc([OH:1])c([C:2]2([BH3-:3])C=CC=[S+]2)c1
broken B3-H4; formed O1-H4, C2-B3
ΔE +1 ± 9 kJ/mol, barrier 191 ± 10 kJ/mol

CC(=O)C1=[CH:1]C(=O)C=CC1=O.[BH4-:2]>>C/C([O-])=C1\C(=O)C=CC(=O)[CH2:1]1.[BH3:2]
broken B2-H3; formed C1-H3
ΔE -41 ± 4 kJ/mol, barrier 21 ± 4 kJ/mol

O=C1C=[CH:1]C(=O)C=C1CO.[BH4-:2]>>O=C1C=C(CO)C([O-])=C[CH2:1]1.[BH3:2]
broken B2-H3; formed C1-H3
ΔE +21 ± 3 kJ/mol, barrier 35 ± 3 kJ/mol

O=C1C=CC(=O)[CH:1]=C1Cl.[BH4-:2]>>O=C1C=CC([O-])=C(Cl)[CH2:1]1.[BH3:2]
broken B2-H3; formed C1-H3
ΔE +2 ± 3 kJ/mol, barrier 24 ± 3 kJ/mol

O=C1C=[CH:1]C(=O)C=C1Cl.[BH4-:2]>>O=C1C=C(Cl)C([O-])=C[CH2:1]1.[BH3:2]
broken B2-H3; formed C1-H3
ΔE +8 ± 3 kJ/mol, barrier 26 ± 3 kJ/mol

O=C1C=CC(=O)[C:1](Cl)=C1.[BH4-:2]>>O=C1C=CC([O-])=C[CH:1]1Cl.[BH3:2]
broken B2-H3; formed C1-H3
ΔE +20 ± 3 kJ/mol, barrier 36 ± 3 kJ/mol